Easiest calculated reactions found for N#C/C=C/B(O)O, by partner (gas phase, no zero-point energy; relative to separate molecules; products in contact; closed-shell steps only; ±3 kJ/mol)

| partner | products | barrier (kJ/mol) | reaction energy (kJ/mol) |
|---|---|---|---|
| dimethylborane | CB(C)C(CC#N)B(O)O | 23 | -148 |
| vinyl alcohol | N=C(/C=C/B(O)O)CC=O | 103 | -59 |
| hydrogen bromide | N=C=CC(Br)B(O)O | 122 | 31 |
| aniline | N#C[C@@H]1[C@@H](B(O)O)[C@H]2C=C[C@@H]1C(N)=C2 | 140 | 23 |
| phenol | N#C[C@@H](CB(O)O)[C@@H]1C=CC=CC1=O | 147 | -15 |
| dimethylamine | CN(C)C(C#N)CB(O)O | 159 | -75 |
| methylamine | CNC(C#N)CB(O)O | 180 | -74 |
| hydrazine | N#CC(CB(O)O)NN | 192 | -70 |
| hydrogen cyanide | OB(O)C1C=C=NC=N1 | 198 | 140 |
| trimethylamine | C=CC#N.C[NH+](C)C.O=B[O-] | 218 | 4 |